Lowest calculated barriers found (gas phase, electronic energies; reactants and products apart; from a machine-learned potential)

Start: C=C(C)C1C=C(CC(C)=O)C1
→ C=C(C)/C=C/C(=C)CC(C)=O: barrier 30.6 ± 0.4 kcal/mol, ΔE = -14.5 ± 0.5 kcal/mol  (ring opening)
→ CC(=O)CC1=C[C@H]2[C@@H]1C[C@@H]2C: barrier 72.9 ± 0.5 kcal/mol, ΔE = 6.6 ± 0.4 kcal/mol
→ C=C=C.CC(=O)CC1C=CC1: barrier 73.4 ± 0.5 kcal/mol, ΔE = 41.3 ± 0.5 kcal/mol


Start: C1[O+]=C2[BH-]3OC132.[C-]#[N+]C(=O)F
→ F/C1=N/[C]C2=C(CO2)OBO1: barrier 1.6 ± 0.8 kcal/mol, ΔE = -61.4 ± 0.8 kcal/mol


Start: C=C(C)[C@@H](OCC)[C@@H](C)NC
→ CC=O.CNC(C)C=C(C)C: barrier 50.5 ± 0.8 kcal/mol, ΔE = 3.2 ± 0.8 kcal/mol  (loss of acetaldehyde)


Start: CP(C)C1=CC(c2ccc(C#N)cc2)C1
→ C=C(/C=C/c1ccc(C#N)cc1)P(C)C: barrier 29.1 ± 1.1 kcal/mol, ΔE = -10.6 ± 1.1 kcal/mol  (ring opening)


Start: OC1C=C(F)N1F
→ O/C=C/C(F)=N/F: barrier 12.0 ± 0.5 kcal/mol, ΔE = -22.9 ± 0.5 kcal/mol  (ring opening)
→ O/C=C\C(F)=N\F: barrier 20.9 ± 0.5 kcal/mol, ΔE = -27.9 ± 0.5 kcal/mol  (ring opening)
→ F.O=CC1N=C1F: barrier 30.4 ± 0.5 kcal/mol, ΔE = -25.7 ± 0.5 kcal/mol  (loss of hydrogen fluoride)
→ O[C@@H]1N=C(F)[C@@H]1F: barrier 33.7 ± 0.6 kcal/mol, ΔE = -50.4 ± 0.5 kcal/mol  ([1,3] shift of a group)
→ O[C@@H]1[C@H]2N1C2(F)F: barrier 35.6 ± 0.5 kcal/mol, ΔE = -31.8 ± 0.5 kcal/mol


Start: N#CC1=CCC1
→ C=CC(=C)C#N: barrier 35.6 ± 0.5 kcal/mol, ΔE = -9.2 ± 0.4 kcal/mol  (ring opening)
→ N#C[C@H]1[C@H]2C[C@@H]12: barrier 83.6 ± 0.4 kcal/mol, ΔE = 18.6 ± 0.4 kcal/mol
→ N=C=C1C=CC1: barrier 98.3 ± 0.4 kcal/mol, ΔE = 29.4 ± 0.4 kcal/mol  ([1,5] hydrogen shift)


Start: C1=C(C2CC2)CC1C1CC1
→ C=C(/C=C/C1CC1)C1CC1: barrier 32.4 ± 0.4 kcal/mol, ΔE = -9.5 ± 0.4 kcal/mol  (ring opening)
→ C=C(/C=C\C1CC1)C1CC1: barrier 40.2 ± 0.4 kcal/mol, ΔE = -7.4 ± 0.4 kcal/mol  (ring opening)
→ C=CCC1=CC(C2CC2)C1: barrier 62.6 ± 2.0 kcal/mol, ΔE = -4.5 ± 0.4 kcal/mol
→ C=CC=C1CC(C2CC2)C1: barrier 65.2 ± 0.4 kcal/mol, ΔE = -11.3 ± 0.4 kcal/mol
→ C/C=C/C1C=C(C2CC2)C1: barrier 71.8 ± 2.0 kcal/mol, ΔE = -8.0 ± 0.4 kcal/mol
→ C1=CC(C2CC2)=C1.C1CC1: barrier 100.2 ± 2.0 kcal/mol, ΔE = 60.8 ± 0.4 kcal/mol
→ C1=CC(=C2CC2)C1.C1CC1: barrier 104.8 ± 0.5 kcal/mol, ΔE = 36.9 ± 0.4 kcal/mol


Start: CC(=S)/C(S)=C(N)/C(Br)=C\N
→ C/C(S)=C(\S)C(=N)/C(Br)=C\N: barrier 11.4 ± 0.8 kcal/mol, ΔE = 3.5 ± 0.8 kcal/mol  ([1,5] hydrogen shift)
→ CC(=S)C(=S)/C(N)=C(/Br)CN: barrier 34.7 ± 0.8 kcal/mol, ΔE = 10.2 ± 0.8 kcal/mol  ([1,5] hydrogen shift)
→ Br.CC(=S)C(=S)C(N)=C=CN: barrier 46.9 ± 0.8 kcal/mol, ΔE = 36.8 ± 0.8 kcal/mol  (loss of hydrogen bromide)


Start: C=C(F)CC(C)C(C)=N
→ C=C(F)CN/C(C)=C/C: barrier 47.9 ± 0.6 kcal/mol, ΔE = 11.9 ± 0.6 kcal/mol  ([3,3] sigmatropic shift)
→ CC1=N[C@@](C)(F)C[C@@H]1C: barrier 49.7 ± 0.7 kcal/mol, ΔE = -22.6 ± 0.6 kcal/mol
→ C=C1NC[C@@H](F)C[C@@H]1C: barrier 67.9 ± 2.1 kcal/mol, ΔE = -8.4 ± 0.6 kcal/mol
→ C[C@@H]1C=C(F)CN[C@H]1C: barrier 68.0 ± 0.7 kcal/mol, ΔE = -5.2 ± 0.6 kcal/mol
→ C#CCC(C)C(C)=N.F: barrier 75.2 ± 0.6 kcal/mol, ΔE = 27.6 ± 0.6 kcal/mol  (loss of hydrogen fluoride)
→ C[C@@H]1C[C@@]2(F)CN[C@@]12C: barrier 87.8 ± 0.7 kcal/mol, ΔE = 19.2 ± 0.7 kcal/mol
→ C=C(F)CCC.CC#N: barrier 101.1 ± 0.7 kcal/mol, ΔE = 6.0 ± 0.6 kcal/mol


Start: OCC1C=C(c2ccc(Cl)cc2)C1
→ C=C(/C=C\CO)c1ccc(Cl)cc1: barrier 39.2 ± 0.9 kcal/mol, ΔE = -3.3 ± 0.9 kcal/mol  (ring opening)
→ Clc1ccc([C@]23C[C@H](CO2)C3)cc1: barrier 66.1 ± 2.2 kcal/mol, ΔE = -1.2 ± 0.9 kcal/mol
→ C=O.Clc1ccc(C2=CCC2)cc1: barrier 93.4 ± 0.9 kcal/mol, ΔE = 20.6 ± 0.9 kcal/mol  (loss of formaldehyde)


Start: C[BH2-]OC(=[OH+])CCO
→ BOC(=O)CCO.C: barrier 18.2 ± 0.6 kcal/mol, ΔE = -10.2 ± 0.6 kcal/mol  (loss of methane)
→ C[BH2-]OC1=[O+]CC1.O: barrier 60.8 ± 0.6 kcal/mol, ΔE = 29.0 ± 0.6 kcal/mol  (loss of water)
→ C[BH2-][OH+]/C(O)=C/CO: barrier 78.0 ± 0.6 kcal/mol, ΔE = 32.6 ± 0.6 kcal/mol  ([1,3] hydrogen shift)


Start: CC(CN)C(=O)SC=O
→ CC(CNC=O)C(=O)S: barrier 25.8 ± 0.6 kcal/mol, ΔE = -13.7 ± 0.6 kcal/mol
→ CC(CN)C(O)=S.[C-]#[O+]: barrier 25.8 ± 0.6 kcal/mol, ΔE = 3.3 ± 0.6 kcal/mol  (loss of carbon monoxide)
→ CC1CNC1=O.O=CS: barrier 42.0 ± 0.6 kcal/mol, ΔE = 14.7 ± 0.6 kcal/mol
→ CC(C=O)CN.O=C=S: barrier 48.0 ± 0.6 kcal/mol, ΔE = -4.6 ± 0.6 kcal/mol
→ C[C@@H]1CN[C@@]1(O)SC=O: barrier 52.5 ± 0.6 kcal/mol, ΔE = 14.9 ± 0.6 kcal/mol